Computed reactions and their energies (gas phase, no zero-point energy; reactants and products apart; closed-shell steps only; from a machine-learned potential)

reaction, reaction energy (kcal/mol)
C=CN(C)C.O=C(F)CCCO -> CC(O/C(F)=C\CCO)N(C)C | 8.7 ± 0.8
C=CN(C)C.O=C(F)CCCO -> C[NH+](C)[CH-]CC(CO)CC(=O)F | 34.4 ± 0.8
C=CN(C)C.O=C(F)CCCO -> C/N=C/CC(F)(CCCO)OC | -0.1 ± 0.8
CCCC(=O)F -> CCC=C=O.F | 32.9 ± 0.4
CCCC(=O)F -> C=C.C=C(O)F | 50.8 ± 0.4
CCCC(=O)F -> F.O=C1CCC1 | 31.6 ± 0.4
CCCC(=O)F -> CC/C=C(/O)F | 24.9 ± 0.4
CCCC(=O)F -> CC1CC1=O.F | 51.8 ± 0.4
CCCC(=O)F -> CCCF.[C-]#[O+] | 20.7 ± 0.4
CCCC(=O)F -> OC1(F)CCC1 | 23.0 ± 0.4
Br.CS(=O)(=O)CC(=O)F -> CS(=O)(=O)CC(O)(F)Br | -0.5 ± 0.7
Br.CS(=O)(=O)CC(=O)F -> CBr.O=C(F)CS(=O)O | 9.1 ± 0.6
CCCC1=CNO1.FC1=CC(Br)S1 -> CCC[C@]1([C@]2(F)C[C@H](Br)S2)C=NO1 | -46.2 ± 0.9
O=C(F)CCc1ccccc1.O=[O+][O-] -> O=C(F)CCC1=C[C@H]2OOO[C@H]2C=C1 | -21.8 ± 1.1
O=C(F)CCc1ccccc1.O=[O+][O-] -> O=C(F)CC[C@]12C=CC=C[C@H]1OOO2 | -23.6 ± 1.0
O=C(F)CCc1ccccc1.O=[O+][O-] -> O=C(F)CC(OOO)c1ccccc1 | -44.1 ± 1.0
O=C(F)CCc1ccccc1.O=[O+][O-] -> O=C(F)C(Cc1ccccc1)OOO | -41.0 ± 1.0
O=C(F)CCc1ccccc1.O=[O+][O-] -> O=C(F)CCc1ccccc1OOO | -45.4 ± 1.0
C=P(C)(C)C.CC(=O)F -> C=C(F)OP(C)(C)(C)C | -5.6 ± 0.6
C=P(C)(C)C.CC(=O)F -> C=P(C)(C)COC(C)F | 8.9 ± 0.6
NP1[C@H]2O[C@]21F -> N/P=C\C(=O)F | -78.5 ± 0.4
CC1(SC(=O)O)CC1 -> CC1(S)CC1.O=C=O | -3.7 ± 0.6
CC1(SC(=O)O)CC1 -> C=C(C)COC(O)=S | 8.6 ± 0.6
CC1(SC(=O)O)CC1 -> C=C1CC1.OC(O)=S | 42.9 ± 0.6
CC1(SC(=O)O)CC1 -> CC1=CC1.OC(O)=S | 54.3 ± 0.6
CC1(SC(=O)O)CC1 -> CC1(OC(O)=S)CC1 | 18.4 ± 0.6
BC.O=CCC(=O)F -> CBF.O=CCC=O | -36.6 ± 0.6
CC/C=C/Br.CC1(PO)C=N1 -> CCC[C@H](Br)OP[C@@]1(C)C=N1 | -17.3 ± 0.8
C=[N+](C)[O-].Nc1ccc(CC(=O)F)cc1 -> C=NC.Nc1ccc(CC2(F)OO2)cc1 | 43.4 ± 1.1
C=CO.O=C(F)CC1CC1 -> O=CCC(O)(F)CC1CC1 | -16.1 ± 0.7
C=CO.O=C(F)CC1CC1 -> C=COC(O)(F)CC1CC1 | -4.4 ± 0.7
C=CO.O=C(F)CC1CC1 -> OCCO/C(F)=C\C1CC1 | 12.6 ± 0.7
C=CO.O=C(F)CC1CC1 -> O=CCOC(F)CC1CC1 | 0.0 ± 0.7